Calculated start, saddle point and product (electronic energies, gas phase; from a machine-learned potential, ±3 kJ/mol)

O=C=C1C=NSC1(F)Cl → O=C(Cl)c1cnsc1F ([1,3] shift of a group)

10
reactant, positions in Å
O -0.24 2.32 1.76
C -0.20 1.44 1.01
C -0.16 0.43 0.16
C -1.01 0.26 -1.00
N -0.89 -0.85 -1.64
S 0.26 -1.86 -0.95
C 0.83 -0.68 0.31
F 2.11 -0.26 0.05
Cl 0.90 -1.40 1.94
H -1.73 1.00 -1.32

10
transition state, 100 kJ/mol above the reactant
O -0.39 2.08 1.80
C -0.10 1.24 1.09
C 0.06 0.51 -0.07
C -1.02 0.25 -0.97
N -0.98 -0.89 -1.60
S 0.40 -1.74 -1.19
C 0.96 -0.60 -0.03
F 2.25 -0.51 0.17
Cl 0.57 -0.84 2.26
H -1.86 0.91 -1.11

10
product, -100 kJ/mol relative to the reactant
O -1.00 1.75 1.50
C -0.13 0.97 1.33
C -0.01 0.11 0.14
C -0.98 0.18 -0.91
N -0.80 -0.62 -1.94
S 0.56 -1.53 -1.71
C 0.93 -0.83 -0.20
F 1.99 -1.21 0.48
Cl 1.15 0.75 2.53
H -1.83 0.84 -0.89

Bond lengths, start to saddle to product (Å; atoms in order): C7-Cl9 1.78, 2.34, 3.17; C2-Cl9 3.18, 2.48, 1.77